Isomers by computed energy, kcal/mol (electronic energies, gas phase; best shapes found; ±0.6 kcal/mol)

C[C@]1(Cl)OCC[C@@H]1C=O  0.0
CC1(Cl)C=COCCO1  17.7
C=COC(C)(Cl)CC=O  19.4
C=COC(C)(Cl)/C=C\O  24.3
ClCC1C=COCCO1  24.8
C=CO/C=C\C(C)(O)Cl  26.2